[2+2] cycloaddition, calculated (gas phase, electronic energies; relative to separate molecules; closed-shell steps only; machine-learned potential, ±3 kJ/mol)

(barrier; kJ/mol)
C=CC#CN=N.[BH-]1=C=CC[N+]#C1 | C=CC#CN1NC2=CC[N+]#C[BH-]21 | 46
C#CC1=CN1.C=C1CCO1 | C#C[C@@]12N[C@@H]1C[C@@]21CCO1 | 60
O=C=C1C2CN12.S=C/C(Br)=C\Cl | O=C1[C@@]2([C@H]3CN32)[C@H](Cl)[C@]1(Br)C=S | 65
C=CNCF.CN([SiH2-])C=[NH2+] | C[N+]1([SiH2-])CC(NCF)C1N | 239